Computed reactions and their energies (gas phase, no zero-point energy; products apart; from a machine-learned potential, ±3 kJ/mol)

{"reactant": "CCC1C(=S)CN=CN1C", "reactions_kj_mol": [{"product": "CC[C@H]1[C@H]2S[C@H]2N=CN1C", "reaction_energy": -11}, {"product": "C=C.CN1C=NCC(S)=C1", "reaction_energy": 115, "type": "loss of ethylene"}, {"product": "C=N/C=N\\C/C(S)=C\\CC", "reaction_energy": 90}, {"product": "CCC1=C(S)CN=CN1C", "reaction_energy": -9, "type": "[1,3] hydrogen shift"}, {"product": "C=N/C=N/C.CCC=C=S", "reaction_energy": 193, "type": "retro-[4+2] cycloaddition"}, {"product": "C.CCC1N=CN=CC1=S", "reaction_energy": 51, "type": "loss of methane"}]}


{"reactant": "CN[C@H]1C(=N)C[C@@H]1C", "reactions_kj_mol": [{"product": "C[NH2+][CH-]C(C)CC#N", "reaction_energy": 144}, {"product": "C/N=C\\C(C)C[C]N", "reaction_energy": 130}, {"product": "C/C=C/NC.C=C=N", "reaction_energy": 115, "type": "retro-[2+2] cycloaddition"}, {"product": "CN[C@H]1C(N)=C[C@@H]1C", "reaction_energy": 25, "type": "[1,3] hydrogen shift"}, {"product": "CNCC(C)CC#N", "reaction_energy": -87}]}


{"reactant": "CO[C@]1(O)CO[C@]1(O)[SiH3]", "reactions_kj_mol": [{"product": "COC(O)(CO)C(=O)[SiH3]", "reaction_energy": -50}, {"product": "CO.O=C1COC1(O)[SiH3]", "reaction_energy": 78, "type": "loss of methanol"}, {"product": "COC(O)(CO)C(O)=[SiH2]", "reaction_energy": 71}, {"product": "COC(=O)C(O)([SiH3])OC", "reaction_energy": -82}]}